Isomers, calculated energies in kcal/mol (gas phase, no zero-point energy; best shapes found; from a machine-learned potential, ±0.7 kcal/mol)

| isomer | energy |
|---|---|
| CC[C@]1(CN)CO[C@H](O)N1 | 0.0 |
| CC[C@]1(CN)CO[C@@H](N)O1 | 1.5 |
| C/C=C(/CN)COC(N)O | 13.3 |